[4+2] cycloaddition: 10 computed examples (gas phase, no zero-point energy; relative to separate molecules; ±0.8 kcal/mol)

(reaction energy, barrier; kcal/mol)
C#C/C(P)=C\C.O=C1[BH2-][OH+]C1P | C[C@H]1C(P)=C=CO[C@@]12[BH2-][OH+][C@@H]2P | -1.2 | 34.9
C=NC(=S)C#N.OCN=C=S | N#CC1=NCC(=S)N(CO)S1 | -23.7 | 30.1
C=C(OC)SS.O/N=C(\O)C=S | COC1(SS)CSC=C(O)N1O | -20.3 | 11.8
C=NC1=CON=C1C.SNC1=CC2=NC=NN12 | CC1=NO[C@H]2C1=NC[C@@H]1C3=NC=NN3[C@]21NS | -56.2 | 12.9
C/C(P)=C/C=O.O=C=CC1CS1 | C[C@]1(P)C=CO[C@H]([C@@H]2CS2)C1=O | -29.0 | 35.8
C=N/C(N)=N/C.N#CC1=C2SCN2O1 | CN1C(N)=NCN=C1C1=C2SCN2O1 | -32.4 | 16.5
C#CC#C.N#CC1(Br)CC1 | BrC1(C2=NC=C=C=C2)CC1 | -21.7 | 37.8
C=CC(=O)PF.S=CCN1CC1 | FPC1=CCC(CN2CC2)SO1 | -19.2 | 17.8
C=C(O)N=C=N.OC1=CC1CF | N=C1N=C(O)C[C@H]2[C@@H](CF)[C@@]12O | -80.7 | 19.2
C=CC(=O)PF.S=CCN1CC1 | FPC1=CCSC(CN2CC2)O1 | -28.6 | 6.7